Lowest calculated barriers found (gas phase, electronic energies; reactants and products apart)

product, barrier, reaction energy (kcal/mol)

Start: C#CC1=C(N=C)OO1.S/C=C1/CN1
C=N[C@@]12OOC1=C=C[C@@H](S)[C@]21CN1	27.3 ± 0.9	-27.2 ± 0.9  ([4+2] cycloaddition)
Start: C=CC(=C)C(C)(O)F
C=CC(=C)C(C)=O.F	40.8 ± 0.6	8.4 ± 0.6  (loss of hydrogen fluoride)
CC(O)(F)C1=CCC1	44.8 ± 0.6	8.3 ± 0.6  (ring closure (ring of 4))
C=CC(=C)C(=C)O.F	51.0 ± 0.6	20.0 ± 0.6  (loss of hydrogen fluoride)
C=C=CC.CC(=O)F	55.8 ± 0.6	17.5 ± 0.6
C=C[C@@]1(C)O[C@]1(C)F	67.0 ± 0.6	10.9 ± 0.6
C=C1[C@@H](C)O[C@@]1(C)F	71.1 ± 0.6	9.2 ± 0.6
C=C[C@@]1(C)C[C@]1(O)F	77.5 ± 2.1	14.4 ± 0.6
C.C=CC(=C)C(=O)F	88.0 ± 0.6	3.1 ± 0.6  (loss of methane)
Start: NC[C@@H]1[C@@H](F)PN2C[Si@H]12
CN1P[C@H](F)[C@H]2CN[Si@H]21	36.6 ± 0.6	-40.3 ± 0.6
C[Si@H]1N=P[C@H](F)[C@H]1CN	48.6 ± 2.1	-33.6 ± 0.6
NC[C@H]1[SiH2]CN=P[C@@H]1F	52.6 ± 0.6	-1.9 ± 0.6
F.NC[C@@H]1C=PN2C[Si@H]12	53.5 ± 0.7	5.3 ± 0.6  (loss of hydrogen fluoride)
C=C1[C@@H](F)PN2C[Si@H]12.N	53.6 ± 0.6	15.5 ± 0.6  (loss of ammonia)